[R]C=CC=C with hydroxide (hydrogen transfer between molecules): calculated barriers against R (gas phase, no zero-point energy; relative to the pair in contact; lowest routes found)

R = trifluoromethyl: C=C/C=C\C(F)(F)F.[OH-] → C=C/C=[C-]\C(F)(F)F.O

barrier, eV
C=C/C=C\C(F)F.[OH-] → C=C/C=[C-]\C(F)F.O: 0.34 ± 0.02
C=C/C=C\C(F)(F)F.[OH-] → C=C/C=[C-]\C(F)(F)F.O: 0.03 ± 0.03
C=C/C=C\c1ccco1.[OH-] → C=C/C=[C-]\c1ccco1.O: 0.29 ± 0.02
C=C/C=C\C(C)C.[OH-] → C=C/C=[C-]\C(C)C.O: 0.40 ± 0.01
C=CC=C.[OH-] → O.[CH-]=CC=C: 0.39 ± 0.01